Calculated reactions, lowest barriers found (electronic energies, gas phase; reactants and products apart; closed-shell steps only)

# NOCC1=CSPC1S
1. NOCc1cpsc1.S; barrier 192 ± 3 kJ/mol, energy change -19 ± 3 kJ/mol  (loss of hydrogen sulfide)
2. C=C1CSPC1S.N=O; barrier 198 ± 3 kJ/mol, energy change +117 ± 3 kJ/mol
3. NOCC1=CS[PH](S)=C1; barrier 217 ± 9 kJ/mol, energy change +70 ± 3 kJ/mol  ([1,2] shift of a group)
4. NOC[C@@]12CSP[C@@H]1S2; barrier 255 ± 3 kJ/mol, energy change -8 ± 3 kJ/mol
5. [NH3+]O/C=C1/[CH-]SPC1S; barrier 265 ± 3 kJ/mol, energy change +263 ± 3 kJ/mol  ([1,3] hydrogen shift)
6. NOC/C(C=S)=C(/P)S; barrier 269 ± 3 kJ/mol, energy change +119 ± 3 kJ/mol

# C#CN1COC1.CC1ON1OO
1. C=C(OON1OC1C)N1COC1; barrier 149 ± 4 kJ/mol, energy change -163 ± 4 kJ/mol  (addition)

# S=NC=C1CCCC1
1. S/N=C\C1=CCCC1; barrier 77 ± 9 kJ/mol, energy change -49 ± 9 kJ/mol  ([1,5] hydrogen shift)
2. C1=NS[C@@H]2CCC[C@@H]12; barrier 222 ± 9 kJ/mol, energy change -79 ± 9 kJ/mol
3. SN=C=C1CCCC1; barrier 224 ± 9 kJ/mol, energy change +1 ± 9 kJ/mol  ([1,3] hydrogen shift)

# CC1OBSS1.CP1CCCN1
1. CC(OBS)SN1CCCP1C; barrier 205 ± 4 kJ/mol, energy change +21 ± 4 kJ/mol

# Cc1ccc(CC(=N)F)cc1
1. Cc1ccc(C=C=N)cc1.F; barrier 255 ± 3 kJ/mol, energy change +112 ± 3 kJ/mol  (loss of hydrogen fluoride)
2. Cc1ccc([C@@H]2N[C@@H]2F)cc1; barrier 329 ± 9 kJ/mol, energy change +106 ± 3 kJ/mol
3. C=C1C=CC(C)=CC1.N#CF; barrier 330 ± 3 kJ/mol, energy change +282 ± 3 kJ/mol
4. N=C(F)CC1=C[C@@H]2C[C@@H]2C=C1; barrier 366 ± 9 kJ/mol, energy change +156 ± 3 kJ/mol
5. Cc1ccc(C)cc1.N#CF; barrier 438 ± 3 kJ/mol, energy change +152 ± 3 kJ/mol

# C#CC(=N)Cc1ccc(N)cc1
1. C#C[C@@H]1N[C@H]1c1ccc(N)cc1; barrier 320 ± 9 kJ/mol, energy change +69 ± 4 kJ/mol
2. C#CC(=N)CC1=CCC(=N)C=C1; barrier 342 ± 4 kJ/mol, energy change +113 ± 4 kJ/mol  (hydrogen shift)